Computed reactions, easiest found (electronic energies, gas phase; reactants and products apart; closed-shell steps only)

product, reaction energy, barrier (kJ/mol)

**CC1(N)CSC1.CC1=CC=C=C1**
CC1=CC(CC2(N)CSC2)C=C1	-375 ± 9	-2 ± 9
**CN(C)C.NC(=O)CC1CO1**
CC1CO1.CN(C)C.N=C=O	70 ± 3	268 ± 3
CN(C)CC(=O)CC1CO1.N	47 ± 3	352 ± 4
**C=C1NCCC1(C)N**
CC1=NCCC1(C)N	-32 ± 2	270 ± 2
C=CC(C)(N)C(C)=N	41 ± 2	331 ± 9
CC1=[NH+][CH-]CC1(C)N	133 ± 2	334 ± 3
C=C(NCC)C(C)=N	34 ± 2	413 ± 2
C[C@@]1(N)[C@@H]2CN[C@@]21C	136 ± 2	429 ± 2
**CC(=O)Nc1ccc(C#N)cc1.S**
CC(O)(S)Nc1ccc(C#N)cc1	24 ± 4	140 ± 4
CC(=O)NC1=C[C@H](S)[C@@H](C#N)C=C1	74 ± 4	258 ± 4
C.N#Cc1ccc(NC(=O)S)cc1	-2 ± 4	341 ± 4